N#CC1=CC(=O)C=CC1=O with 6 partners: lowest calculated barriers found (gas phase, electronic energies; relative to separate molecules; ±1.1 kcal/mol)

| partner | products | barrier (kcal/mol) | reaction energy (kcal/mol) |
|---|---|---|---|
| methyl azide | CN1N=N[C@@]2(C#N)C(=O)C=CC(=O)[C@@H]12 | 13.1 | -14.7 |
| methylamine | CN[C@@H]1C(=O)C=CC(=O)[C@H]1C#N | 30.9 | -14.5 |
| furan | N#CC1=CC(=O)[C@@H]2[C@H](C1=O)[C@@H]1C=C[C@H]2O1 | 14.4 | -9.2 |
| N,N-dimethylvinylamine | C[N+](C)=CCC1C(=O)C=CC([O-])=C1C#N | 7.0 | -5.9 |
| cyclopentadiene | N#C[C@@]12C(=O)C=CC(=O)[C@@H]1[C@H]1C=C[C@@H]2C1 | 8.5 | -24.7 |
| pyrrole | O=C1C=CC(=O)[C@@H]2C1=C=N[C@H]1NC=C[C@@H]21 | 32.9 | 29.4 |